Computed reactions and barriers (gas phase, electronic energies; relative to separate molecules; machine-learned potential, ±0.8 kcal/mol)

C1N=C1[N:4]=[CH2:3].OC(C(Cl)=[S:2])=[CH2:1]>>OC1=C(Cl)[S:2][CH2:3][N:4](C2=NC2)[CH2:1]1
formed C1–N4, S2–C3
Ea = 13.5 kcal/mol, energy change -35.1 kcal/mol

C1C(N=[CH2:3])=[N:4]1.C=C(O)[C:1](Cl)=[S:2]>>C=C(O)[C:1]1(Cl)[S:2][CH2:3]N=C2C[N:4]21
formed C1–N4, S2–C3
Ea = 16.7 kcal/mol, energy change -23.6 kcal/mol

C=N[C:3]1=[N:4]C1.OC(C(Cl)=[S:2])=[CH2:1]>>C=N[C:3]12C[N:4]1[S:2]C(Cl)=C(O)[CH2:1]2
formed C1–C3, S2–N4
Ea = 16.7 kcal/mol, energy change -32.2 kcal/mol

C1C(N=[CH2:3])=[N:4]1.C=C(O)[C:1](Cl)=[S:2]>>C=C(O)[C:1]1(Cl)[S:2][N:4]2CC2=N[CH2:3]1
formed C1–C3, S2–N4
Ea = 21.8 kcal/mol, energy change -17.5 kcal/mol